[1,3] shift of a group, calculated (gas phase, no zero-point energy; closed-shell steps only)

reaction energy, barrier in kcal/mol
CC(=O)C([SiH3])C=O>>C/C(=C/C=O)O[SiH3]  -13.9 ± 0.5  25.3 ± 0.5
C#CCCC(O)[Si](C)(C)C>>C=C=CCC(O)[Si](C)(C)C  -0.9 ± 0.7  81.1 ± 2.1
BC/C=C(\CO)CCl>>BCC(Cl)C(=C)CO  1.6 ± 0.6  51.9 ± 0.6
CC#C[C@]12CC[C@@]1(C)O2>>CC1=C=C2CCC2(C)O1  15.9 ± 0.4  57.0 ± 0.4
CCC1OCC=C=CS1>>CCC1OCC=C1C=S  -29.2 ± 0.6  41.8 ± 0.8
FCC#CC(F)S>>FCC(F)=C=CS  -2.6 ± 0.5  59.8 ± 0.5
N#CC1(C(=O)O)CC1=O>>N#CC1=C(O)OC(=O)C1  -28.3 ± 0.6  9.2 ± 0.7
C/[O+]=C(\C)CC(=O)O>>COC(C)(O)CC#[O+]  19.4 ± 0.3  27.3 ± 0.3
CC1CN1C(=O)CF>>CC1COC(CF)=N1  -14.2 ± 0.6  43.9 ± 0.6
C=C/C=C/P1C(=N)C1=S>>C=C/C=C/P=C1/SC1=N  -14.7 ± 0.6  10.7 ± 0.7
CC(=O)/[O+]=C(/C)CC1CO1>>CC(=O)OC1(C)CC=[O+]C1  -24.1 ± 0.4  38.2 ± 0.4
S=CSC12CP1N2>>S=C[NH+]1P2CC12[S-]  16.3 ± 0.5  34.2 ± 0.5
O=C=N[C@]12C[C@H]1C=N2>>O=C=NC1=N[C@@H]2C[C@H]12  -7.6 ± 0.6  29.2 ± 0.6
C=CC(Cl)SC>>CS/C=C/CCl  -1.6 ± 0.4  38.0 ± 0.4
CC1=C(C)SC(C)CC1>>CC(=S)[C@]1(C)CC[C@@H]1C  21.6 ± 0.6  80.2 ± 2.2